[4+2] cycloaddition, calculated barrier and reaction energy (gas phase, no zero-point energy; relative to separate molecules; ±0.04 eV)

(barrier, reaction energy; eV)
C=C/C=C\OC.C=CCC(=O)Cl → CO[C@@H]1C=CCC[C@H]1CC(=O)Cl: 1.04, -1.89
C=CC(=C)OC.CC(=O)OCC(=O)Cl → COC1=CCOC(Cl)(COC(C)=O)C1: 1.05, -0.83
O=C(O)CC(=O)Cl.c1ccoc1 → O=C(O)C[C@@]1(Cl)O[C@H]2C=C[C@@H]1O2: 1.07, 0.34
CC(=O)Cl.c1c[nH]cn1 → C[C@@]1(Cl)O[C@H]2N=C[C@@H]1N2: 1.33, 0.80
COCCC(=O)Cl.c1ccoc1 → COCC[C@@]1(Cl)O[C@H]2C=C[C@@H]1O2: 1.38, 0.53
C=NC#CCl.O=C1CC=CP1 → ClC1=C=NCC2(CC=CP2)O1: 1.42, -0.28
C=CC(=C)C.O=C(Cl)CC1CCC1 → CC1=CCC(Cl)(CC2CCC2)OC1: 1.44, -0.78
C=CC=C.O=C(Cl)Cc1ccc(Cl)cc1 → O=C(Cl)CC1=CC=C(Cl)[C@@H]2CC=CC[C@H]12: 1.57, -0.53
CC(=O)OCC(=O)Cl.c1ccoc1 → C[C@@]1(OCC(=O)Cl)O[C@H]2C=C[C@@H]1O2: 1.63, 0.82
O=C(Cl)CC1CCC1.c1ccncc1 → Cl[C@@]1(CC2CCC2)O[C@H]2C=C[C@@H]1C=N2: 1.91, 0.99